Calculated reactions, lowest barriers found (gas phase, electronic energies; products apart; closed-shell steps only; from a machine-learned potential, ±0.8 kcal/mol)

Start: C[C@@H](C=O)[Si@@](C)(CO)CON
1. C/C=C/O.C[Si]1(CO)CON1; barrier 42 kcal/mol, energy change 26 kcal/mol
2. C[C@@H](C=O)[Si@@](C)(CO)OCN; barrier 46 kcal/mol, energy change -70 kcal/mol
3. C[C@@H](C=O)[Si@@](C)(CCO)ON; barrier 66 kcal/mol, energy change -41 kcal/mol
4. CC[Si](C)(CO)CONC=O; barrier 75 kcal/mol, energy change -6 kcal/mol
5. C=C[Si](C)(CO)CON.C=O; barrier 81 kcal/mol, energy change 34 kcal/mol
Start: C#CC(C)N1CN1
1. C1=NN1.C=C=CC; barrier 60 kcal/mol, energy change 31 kcal/mol
2. C=C1C(C)N2CN12; barrier 89 kcal/mol, energy change -10 kcal/mol